Loss of fluoromethane, calculated (gas phase, no zero-point energy; products apart, ions in contact; closed-shell steps only)

barrier, reaction energy in kJ/mol
COC(F)=C=C=C1CC1>>CF.O=C=C=C=C1CC1  321 ± 3  22 ± 3
CCC(C)(CF)OC>>C/C=C(/C)OC.CF  387 ± 9  97 ± 2
O=P(O)(O)CF>>CF.O=P(=O)O  288 ± 2  151 ± 2
COC1=C(C)C1F>>CC1=CC1=O.CF  307 ± 2  12 ± 2
CC(=O)C(C)(N)CF>>CC(=N)C(C)=O.CF  451 ± 2  80 ± 2
CC(N)([O-])CF>>CC(=N)[O-].CF  136 ± 2  -48 ± 2